Lowest calculated barriers found (electronic energies, gas phase; relative to separate molecules; products apart, ions in contact)

CSC(C)C(S)=C=N
1. CSC(C)C([S-])=C=[NH2+]; barrier 46 ± 1 kcal/mol, ΔE 20 ± 1 kcal/mol  ([1,4] hydrogen shift)
2. C/C=C(\S)C=N.C=S; barrier 46 ± 1 kcal/mol, ΔE 18 ± 1 kcal/mol
3. C/C=C(/S)C=N.C=S; barrier 47 ± 1 kcal/mol, ΔE 18 ± 1 kcal/mol
4. CS[C@H](C)[C@@H]1SC1=N; barrier 48 ± 1 kcal/mol, ΔE -4 ± 1 kcal/mol
5. CS[C@H](C)[C@H]1SC1=N; barrier 50 ± 1 kcal/mol, ΔE -7 ± 1 kcal/mol
6. CSC(C)C(=S)C=N; barrier 55 ± 2 kcal/mol, ΔE -9 ± 1 kcal/mol  ([1,3] hydrogen shift)
7. C=CC(S)=C=N.CS; barrier 64 ± 2 kcal/mol, ΔE 23 ± 1 kcal/mol  (loss of methanethiol)
8. CS[C@H](C)[C@@]1(S)C=N1; barrier 64 ± 1 kcal/mol, ΔE 18 ± 1 kcal/mol
9. CS[C@H](C)[C@]1(S)C=N1; barrier 66 ± 1 kcal/mol, ΔE 19 ± 1 kcal/mol

C=C(C)SC(=N)CCl
1. CC(C)=S.N#CCCl; barrier 34 ± 1 kcal/mol, ΔE 8 ± 1 kcal/mol
2. C=C=C.NC(=S)CCl; barrier 52 ± 1 kcal/mol, ΔE 25 ± 1 kcal/mol
3. C#CC.NC(=S)CCl; barrier 52 ± 1 kcal/mol, ΔE 23 ± 1 kcal/mol
4. CC(C)=[S+]/C([NH-])=C/Cl; barrier 59 ± 1 kcal/mol, ΔE 45 ± 2 kcal/mol  ([1,5] hydrogen shift)
5. CC(=S)CC(=N)CCl; barrier 62 ± 1 kcal/mol, ΔE -4 ± 1 kcal/mol  ([1,3] shift of a group)
6. C=C1CNC(CCl)S1; barrier 68 ± 1 kcal/mol, ΔE -6 ± 1 kcal/mol

CC(OCP)SC#N
1. CC(N=C=S)OCP; barrier 33 ± 1 kcal/mol, ΔE -6 ± 1 kcal/mol  ([1,3] shift of a group)
2. C=COCP.N=C=S; barrier 35 ± 1 kcal/mol, ΔE 17 ± 1 kcal/mol
3. C=P.CC(O)SC#N; barrier 57 ± 1 kcal/mol, ΔE 14 ± 1 kcal/mol
4. CC1OCPN[C]S1; barrier 63 ± 2 kcal/mol, ΔE 22 ± 1 kcal/mol
5. C=CSC#N.OCP; barrier 77 ± 1 kcal/mol, ΔE 21 ± 1 kcal/mol

CC/N=C(/CO)OC#CP
1. CC/N=C1/CO/C(=C/P)O1; barrier 52 ± 1 kcal/mol, ΔE -38 ± 1 kcal/mol

C[C@H]1CN[C@@H](S)[C@H](Cl)C1
1. C[C@H]1C[NH2+][C@@H]([S-])[C@H](Cl)C1; barrier 29 ± 1 kcal/mol, ΔE 13 ± 1 kcal/mol  ([1,3] hydrogen shift)
2. CC1CC=C(S)NC1.Cl; barrier 57 ± 1 kcal/mol, ΔE 13 ± 1 kcal/mol  (loss of hydrogen chloride)
3. C[C@@H]1C=C[C@H](S)NC1.Cl; barrier 61 ± 1 kcal/mol, ΔE 20 ± 1 kcal/mol  (loss of hydrogen chloride)
4. CC(CCCl)CNC=S; barrier 76 ± 1 kcal/mol, ΔE 3 ± 1 kcal/mol

C[C@H]1CN[C@@H]1N
1. CC(C=N)CN; barrier 55 ± 1 kcal/mol, ΔE -7 ± 1 kcal/mol

O=c1ccn(O)o1
1. O=C1OC1/C=N/O; barrier 35 ± 2 kcal/mol, ΔE 0 ± 1 kcal/mol  ([3,3] sigmatropic shift)
2. O=C=CC(O)N=O; barrier 39 ± 1 kcal/mol, ΔE 9 ± 1 kcal/mol
3. O=N/C=C\C(=O)O; barrier 51 ± 1 kcal/mol, ΔE -9 ± 2 kcal/mol

C#CC(=C)C=C.CC1(F)SCS1
1. C=CC(=C)C(=C)[C@@H]1S[C@](C)(F)S1; barrier 51 ± 2 kcal/mol, ΔE -38 ± 1 kcal/mol  (addition)

CC(=O)C(N)=C(C)C
1. CC1(C)C(=N)C1(C)O; barrier 49 ± 1 kcal/mol, ΔE 35 ± 1 kcal/mol
2. C=C(O)C(N)=C(C)C; barrier 66 ± 1 kcal/mol, ΔE 11 ± 1 kcal/mol  ([1,3] hydrogen shift)
3. CC(=O)C1NC1(C)C; barrier 79 ± 2 kcal/mol, ΔE 10 ± 1 kcal/mol

NC(Cl)(CO)NO
1. N/C(CO)=[NH+]/O.[Cl-]; barrier 21 ± 1 kcal/mol, ΔE 2 ± 1 kcal/mol  (dissociation)
2. N/C(CO)=[NH+]\O.[Cl-]; barrier 22 ± 1 kcal/mol, ΔE -3 ± 1 kcal/mol  (dissociation)
3. NC(O)(CO)NCl; barrier 38 ± 1 kcal/mol, ΔE -9 ± 1 kcal/mol
4. Cl.N=C(CO)NO; barrier 52 ± 1 kcal/mol, ΔE 13 ± 1 kcal/mol  (loss of hydrogen chloride)

OC1(F)C=CC=CCC1
1. OC1(F)CC=CC=CC1; barrier 35 ± 1 kcal/mol, ΔE -2 ± 1 kcal/mol  ([1,5] hydrogen shift)
2. F.O=C1C=CC=CCC1; barrier 39 ± 1 kcal/mol, ΔE 6 ± 1 kcal/mol  (loss of hydrogen fluoride)
3. OC1=CC=CC(F)CC1; barrier 52 ± 1 kcal/mol, ΔE 4 ± 1 kcal/mol  ([1,5] shift of a group)
4. F[C@]12CCCC=C[C@H]1O2; barrier 57 ± 1 kcal/mol, ΔE 17 ± 1 kcal/mol
5. OC1C=CC=C(F)CC1; barrier 60 ± 1 kcal/mol, ΔE 8 ± 1 kcal/mol  ([1,5] shift of a group)
6. O=C(F)C1C=CCCC1; barrier 61 ± 1 kcal/mol, ΔE -19 ± 1 kcal/mol
7. F[C@]12C=CC[C@H](CC1)O2; barrier 68 ± 1 kcal/mol, ΔE -5 ± 1 kcal/mol
8. CC/C=C\C=C/C(=O)F; barrier 87 ± 1 kcal/mol, ΔE -1 ± 1 kcal/mol

O=C1C[C@H](C(O)O)[C@@H](Cl)SO1
1. O.O=C[C@H]1CC(=O)OS[C@@H]1Cl; barrier 45 ± 1 kcal/mol, ΔE 13 ± 1 kcal/mol  (loss of water)
2. O[C@H]1O[C@]2(O)C[C@H]1[C@@H](Cl)SO2; barrier 47 ± 1 kcal/mol, ΔE 4 ± 1 kcal/mol
3. Cl.O=C1CC(C(O)O)=CSO1; barrier 48 ± 1 kcal/mol, ΔE 14 ± 1 kcal/mol  (loss of hydrogen chloride)
4. O=C(O)CC(C(=S)Cl)C(O)O; barrier 73 ± 1 kcal/mol, ΔE -11 ± 1 kcal/mol
5. O=C1CCC(Cl)SO1.O=CO; barrier 82 ± 1 kcal/mol, ΔE 3 ± 1 kcal/mol  (loss of formic acid)